Loss of nitrogen, calculated barrier and reaction energy (gas phase, electronic energies; products apart)

(barrier, reaction energy; kcal/mol)
C=C(CO)C(F)N=N>>C/C(=C\F)CO.N#N  16.7 ± 0.6  -54.8 ± 0.6
C=C(CO)C(F)N=N>>C/C(=C/F)CO.N#N  14.8 ± 0.6  -54.0 ± 0.6
C=C1NCCC1(C)C(=O)N=N>>C=C1NCCC1(C)[C]O.N#N  28.3 ± 0.8  -0.2 ± 0.8
CC/N=N\O>>CCO.N#N  41.5 ± 2.0  -64.8 ± 0.4
C=C[C@@H]1CCN=N[C@@H]1C>>C=C[C@@H]1CC[C@H]1C.N#N  46.7 ± 2.1  -37.9 ± 0.6
C/N=N\C(CN)C(=O)Cl>>CC(CN)C(=O)Cl.N#N  37.8 ± 2.1  -67.0 ± 0.6